Easiest calculated reactions found for C=C/C=C\C(F)F, by partner (gas phase, electronic energies; reactants and products apart; closed-shell steps only; ±0.03 eV)

| partner | products | barrier (eV) | reaction energy (eV) |
|---|---|---|---|
| ozone | FC(F)/C=C\C1COOO1 | 0.24 | -2.21 |
| cyclopentadiene | C=C[C@H]1[C@@H](C(F)F)[C@H]2C=C[C@@H]1C2 | 1.00 | -1.13 |
| 1,3-butadiene | C=C[C@H]1CC=CC[C@H]1C(F)F | 1.00 | -1.82 |
| hydrazine | F.NNC/C=C\C=C\F | 1.29 | -0.05 |
| silane | C/C=C\C([SiH3])C(F)F | 1.58 | -1.29 |
| water | C/C=C\C(O)C(F)F | 2.50 | -0.48 |